Easiest reactions found, calculated (gas phase, electronic energies; reactants and products apart; closed-shell steps only; machine-learned potential)

{"reactant": "CC(=O)NN1NO1", "reactions_kj_mol": [{"product": "CC(=O)N/N=[NH+]\\[O-]", "barrier": 95, "reaction_energy": -207, "error": 9, "type": "ring opening"}, {"product": "CC(=N)O.N1=NO1", "barrier": 126, "reaction_energy": -23, "error": 2}, {"product": "C/C(O)=N\\N1NO1", "barrier": 173, "reaction_energy": 29, "error": 2, "type": "[1,3] hydrogen shift"}, {"product": "CC(=O)ONN=N", "barrier": 195, "reaction_energy": -177, "error": 2}]}

{"reactant": "CC[C@@H]1C[C@@]1(C)C#N", "reactions_kj_mol": [{"product": "C=C(C#N)CCCC", "barrier": 297, "reaction_energy": -20, "error": 9}, {"product": "C=C(C#N)C(C)CC", "barrier": 307, "reaction_energy": -27, "error": 9}, {"product": "CCC1CC(C)=C=N1", "barrier": 325, "reaction_energy": 255, "error": 9, "type": "[1,3] shift of a group"}, {"product": "CC[C@]12C[C@@]1(C)C2=N", "barrier": 448, "reaction_energy": 156, "error": 2}, {"product": "C=C(CC)C(C)=C=N", "barrier": 484, "reaction_energy": 69, "error": 9}]}

{"reactant": "CC(C)C(C)(F)C(C)(C)O", "reactions_kj_mol": [{"product": "C=C(C(C)C)C(C)(C)O.F", "barrier": 266, "reaction_energy": 73, "error": 3, "type": "loss of hydrogen fluoride"}, {"product": "C=C(C)C(C)(F)C(C)C.O", "barrier": 297, "reaction_energy": 64, "error": 3, "type": "loss of water"}, {"product": "C.CC(=O)C(C)(F)C(C)C", "barrier": 365, "reaction_energy": 27, "error": 3, "type": "loss of methane"}, {"product": "CC(C)=O.CC(C)C(C)F", "barrier": 375, "reaction_energy": 41, "error": 3, "type": "loss of acetone"}]}

{"reactant": "CSC1CCC(=S)O1", "reactions_kj_mol": [{"product": "CSC(=S)CCC=O", "barrier": 225, "reaction_energy": 18, "error": 2}, {"product": "CSC1CC=C(S)O1", "barrier": 269, "reaction_energy": 59, "error": 2, "type": "[1,3] hydrogen shift"}, {"product": "CSC(=O)CCC=S", "barrier": 302, "reaction_energy": 17, "error": 2}, {"product": "S[C@@]12CC[C@@H](O1)SC2", "barrier": 302, "reaction_energy": -3, "error": 3}, {"product": "CS.S=C1CC=CO1", "barrier": 303, "reaction_energy": 106, "error": 9, "type": "loss of methanethiol"}]}

{"reactant": "CCC(=S)SC(C)(O)Cl", "reactions_kj_mol": [{"product": "CC(=O)Cl.CCC(=S)S", "barrier": 78, "reaction_energy": 29, "error": 3}, {"product": "CCC(=S)SC(C)=O.Cl", "barrier": 158, "reaction_energy": 30, "error": 3, "type": "loss of hydrogen chloride"}, {"product": "C=C(O)Cl.CCC(=S)S", "barrier": 200, "reaction_energy": 115, "error": 3}, {"product": "C/C=C(\\S)SC(C)(O)Cl", "barrier": 264, "reaction_energy": 35, "error": 3, "type": "[1,3] hydrogen shift"}]}

{"reactant": "C/C(=C\\N)CN.NC1C=CON1", "reactions_kj_mol": [{"product": "C[C@@](C=N)(CN)[C@H]1CON[C@@H]1N", "barrier": 160, "reaction_energy": -86, "error": 4, "type": "addition"}, {"product": "CC(CN)(CN)C1C=C(N)NO1", "barrier": 180, "reaction_energy": -82, "error": 4, "type": "addition"}]}

{"reactant": "C=C1S[C@@H]2OCCO[C@H]12", "reactions_kj_mol": [{"product": "C=C([S-])C1C=[O+]CCO1", "barrier": 190, "reaction_energy": 185, "error": 9, "type": "ring opening"}, {"product": "C=C1SCCOC1C=O", "barrier": 286, "reaction_energy": -51, "error": 3}, {"product": "O=CC1OCCCC1=S", "barrier": 313, "reaction_energy": -65, "error": 9}, {"product": "C=CO[C@@H]1C(=C)S[C@@H]1O", "barrier": 331, "reaction_energy": 30, "error": 3}, {"product": "C=CO[C@H]1SC(=C)[C@H]1O", "barrier": 346, "reaction_energy": 29, "error": 3}]}

{"reactant": "C=N/C=C(/C)[C@@H]1O[C@H]1C", "reactions_kj_mol": [{"product": "CC1=CC(C)OCN=C1", "barrier": 135, "reaction_energy": -81, "error": 3, "type": "[1,5] shift of a group"}, {"product": "C[C@@H]1O[C@H]1[C@@]1(C)C=NC1", "barrier": 182, "reaction_energy": 33, "error": 3, "type": "ring closure (ring of 4)"}, {"product": "C/N=C\\C(C)=C1/OC1C", "barrier": 183, "reaction_energy": 43, "error": 3, "type": "[1,5] hydrogen shift"}, {"product": "C=N/C=C(/C)CC(C)=O", "barrier": 211, "reaction_energy": -105, "error": 9}, {"product": "C=CC(O)/C(C)=C\\N=C", "barrier": 266, "reaction_energy": -30, "error": 3}]}